Addition, calculated (gas phase, no zero-point energy; relative to separate molecules; closed-shell steps only; from a machine-learned potential)

barrier, reaction energy in kcal/mol
- C=C=COC.Oc1ccccc1 → C#C[C@H](OC)[C@@H]1C=CC=C[C@H]1O: 58.0 ± 0.6, 13.7 ± 0.5
- C=C=COc1ccccc1.C=P → PCCC#COc1ccccc1: 22.7 ± 0.8, -20.2 ± 0.8
- C=CCC(O)S.FC(Cl)C1=NC1 → O[C@H](S)/C=C/C[C@]1([C@@H](F)Cl)CN1: 24.5 ± 0.9, -35.4 ± 0.8
- C=C=CN.C=CO → N/C=C\CCC=O: 26.2 ± 0.5, -47.0 ± 0.5
- C=C=CSC.Cl → C=C(Cl)CSC: 42.3 ± 0.4, -28.9 ± 0.4
- FC1=C[C@H]2N[C@@H]12.O=C=C(Br)CO → O=C=C(Br)CO[C@]1(F)C[C@H]2N[C@H]21: 43.3 ± 0.8, -42.2 ± 0.8
- C=C=CCO.C=CN(C)C → CC(CC#CCO)N(C)C: 39.1 ± 0.7, -19.1 ± 0.7
- C=C=CN.c1c[nH]cn1 → C#C[C@H](N)[C@H]1CNC=N1: 48.8 ± 0.7, -3.0 ± 0.6
- C/C(N)=C(/C)Cl.C=CCC1CS1 → C=C(Cl)[C@](C)(N)[C@@H](C)C[C@H]1CS1: 41.0 ± 0.8, -18.4 ± 0.8
- C=C=Cc1ccco1.c1ccoc1 → C=C=Cc1occc1C1C=CCO1: 54.7 ± 0.5, -3.9 ± 0.5
- C=C=CNC(C)=O.C=COC → COCCCC#CNC(C)=O: 38.9 ± 0.8, -16.2 ± 0.8
- C#N.C=C=CBr → C#CC(Br)N=C: 44.1 ± 0.4, -0.6 ± 0.4
- Br.C=C=Cc1ccco1 → C/C(Br)=C/c1ccco1: 34.0 ± 0.6, -34.2 ± 0.7
- C=C=CCN.C=P → NCC#CCCP: 20.2 ± 0.5, -25.9 ± 0.5
- N/C=C1\OC1=O.N=C(S)NCN → N=C(NCN)SC1(O)O/C1=C\N: 43.1 ± 0.8, -7.4 ± 0.8